Loss of water: 10 computed examples (gas phase, electronic energies; products apart; closed-shell steps only; from a machine-learned potential)

(reaction energy, barrier; kJ/mol)
NC(=O)C(CO)CC1CC1 → C=C(CC1CC1)C(N)=O.O: 56 ± 3, 292 ± 3
CSCC(CO)CCO → C=CC(CO)CSC.O: 47 ± 3, 301 ± 3
C#CCC(CO)CO → C#CCC(=C)CO.O: 50 ± 1, 299 ± 1
CC#CC(CO)CO → C=C(C#CC)CO.O: 43 ± 1, 284 ± 1
C=CCC(CO)CO → C=CCC(=C)CO.O: 50 ± 1, 304 ± 1
CC(C)C(CO)CC#N → C=C(CC#N)C(C)C.O: 44 ± 3, 304 ± 3
C#CC(CO)CF → C#CC(=C)CF.O: 39 ± 2, 279 ± 2
CNC1(O)CCCC1=N → C/N=C1/CCCC1=N.O: 63 ± 3, 241 ± 3
CC(CO)CF → C=C(C)CF.O: 48 ± 2, 299 ± 2
C[C@H](O)[C@H](O)ON → C=CC(O)ON.O: 75 ± 2, 319 ± 2